Calculated reaction energies (gas phase, no zero-point energy; reactants and products apart; closed-shell steps only)

{
  "reactant": "N[C@]12CC[C@H](C1)C2",
  "reactions_kj_mol": [
    {
      "product": "C=CCCC(=C)N",
      "reaction_energy": 20,
      "error": 2
    },
    {
      "product": "CC1CCC(=N)C1",
      "reaction_energy": -69,
      "error": 2
    },
    {
      "product": "CCC1CC(=N)C1",
      "reaction_energy": 18,
      "error": 2
    }
  ]
}


{
  "reactant": "OC[N+]#CCF",
  "reactions_kj_mol": [
    {
      "product": "FCC1=NC[OH+]1",
      "reaction_energy": 131,
      "error": 2,
      "type": "ring closure (ring of 4)"
    },
    {
      "product": "[OH2+]CN=C=CF",
      "reaction_energy": 164,
      "error": 2,
      "type": "[1,5] hydrogen shift"
    }
  ]
}


{
  "reactant": "CCC(OC)N(C)CO",
  "reactions_kj_mol": [
    {
      "product": "C=O.CCC(NC)OC",
      "reaction_energy": 82,
      "error": 3,
      "type": "loss of formaldehyde"
    },
    {
      "product": "CCC=O.CN(C)CO",
      "reaction_energy": 37,
      "error": 3
    },
    {
      "product": "C.CCC(=O)N(C)CO",
      "reaction_energy": -81,
      "error": 3,
      "type": "loss of methane"
    }
  ]
}


{
  "reactant": "C[Si]1(C)CCC1.ONC1=CCN1",
  "reactions_kj_mol": [
    {
      "product": "CCC[Si](C)(C)[OH+][N-]C1=CCN1",
      "reaction_energy": -28,
      "error": 4
    }
  ]
}


{
  "reactant": "C=C(C=O)C(C)/C=C/OC",
  "reactions_kj_mol": [
    {
      "product": "C#CC=O.C/C=C\\COC",
      "reaction_energy": 209,
      "error": 2
    },
    {
      "product": "CO/C=C/[C@@H]1C[C@@]1(C)C=O",
      "reaction_energy": 24,
      "error": 2
    },
    {
      "product": "C=C=CO.CC=C=COC",
      "reaction_energy": 268,
      "error": 2
    }
  ]
}


{
  "reactant": "C=C(F)CCF",
  "reactions_kj_mol": [
    {
      "product": "C=CC(=C)F.F",
      "reaction_energy": 41,
      "error": 2,
      "type": "loss of hydrogen fluoride"
    },
    {
      "product": "C=C=CCF.F",
      "reaction_energy": 114,
      "error": 2,
      "type": "loss of hydrogen fluoride"
    },
    {
      "product": "C#CCCF.F",
      "reaction_energy": 113,
      "error": 2,
      "type": "loss of hydrogen fluoride"
    },
    {
      "product": "FCC1(F)CC1",
      "reaction_energy": 41,
      "error": 2
    },
    {
      "product": "F.FC1=CCC1",
      "reaction_energy": 85,
      "error": 2,
      "type": "loss of hydrogen fluoride"
    },
    {
      "product": "C=C(CF)CF",
      "reaction_energy": 17,
      "error": 2
    }
  ]
}